Lowest calculated barriers found (gas phase, electronic energies; relative to separate molecules; products apart, ions in contact; closed-shell steps only; from a machine-learned potential)

Reactions of OC[N+]#CC(F)F
1. [OH2+]CN=C=C(F)F; ΔE = +40.7 ± 0.5 kcal/mol, barrier 49.8 ± 0.5 kcal/mol  ([1,5] hydrogen shift)
2. OC[N+]1=C(F)C1F; ΔE = +28.6 ± 0.5 kcal/mol, barrier 55.4 ± 0.5 kcal/mol

* * *

Reactions of COC(=S)ON.O=CC=C=CCl
1. CC(Cl)/C(=C\C=O)SC(=O)ON; ΔE = -52.9 ± 0.8 kcal/mol, barrier 59.1 ± 2.2 kcal/mol

* * *

Reactions of BC(=C)COC(C)(O)C#CBr
1. BC(=C)C=O.CC(O)=C=CBr; ΔE = -1.1 ± 0.8 kcal/mol, barrier 45.8 ± 0.8 kcal/mol
2. B[C@@H]1CO[C@@](C)(C#CBr)OC1; ΔE = -7.7 ± 0.8 kcal/mol, barrier 48.5 ± 0.8 kcal/mol
3. BC(=C)COC(C)=O.C#CBr; ΔE = -2.8 ± 0.8 kcal/mol, barrier 60.8 ± 0.8 kcal/mol

* * *

Reactions of CC(C=S)/N=C(/F)CS
1. CC1=NC(F)(CS)SC1; ΔE = -24.6 ± 0.6 kcal/mol, barrier 37.7 ± 0.6 kcal/mol
2. C[C@H]1[C@H](S)N1/C(F)=C\S; ΔE = +18.1 ± 0.7 kcal/mol, barrier 40.7 ± 0.6 kcal/mol
3. C[C@H](C=S)N[C@@]1(F)CS1; ΔE = +7.9 ± 0.6 kcal/mol, barrier 58.5 ± 0.6 kcal/mol

* * *

Reactions of CCN1CC(Br)=N1
1. C=C(Br)/N=N/CC; ΔE = -4.3 ± 0.5 kcal/mol, barrier 31.5 ± 0.5 kcal/mol  (ring opening)
2. C/C=N/CC(=N)Br; ΔE = -33.9 ± 0.5 kcal/mol, barrier 35.3 ± 2.1 kcal/mol
3. C=NCC.N#CBr; ΔE = -8.9 ± 0.5 kcal/mol, barrier 35.4 ± 2.1 kcal/mol  (retro-[2+2] cycloaddition)
4. CC[N+]1=CC(Br)[N-]1; ΔE = +23.7 ± 0.5 kcal/mol, barrier 51.8 ± 0.5 kcal/mol  ([1,2] hydrogen shift)
5. BrC1CN=N1.C=C; ΔE = +25.7 ± 0.5 kcal/mol, barrier 57.0 ± 0.5 kcal/mol  (loss of ethylene)
6. CC(Br)NCC#N; ΔE = -46.8 ± 0.5 kcal/mol, barrier 69.9 ± 0.5 kcal/mol
7. BrC1=NNC1.C=C; ΔE = +25.8 ± 0.5 kcal/mol, barrier 79.7 ± 0.5 kcal/mol  (loss of ethylene)

* * *

Reactions of C[C@H](O)[C@]1(C)O[C@H]1C
1. CC(=O)[C@@H](C)[C@H](C)O; ΔE = -21.3 ± 0.3 kcal/mol, barrier 56.5 ± 0.3 kcal/mol
2. C=C([C@H](C)O)[C@H](C)O; ΔE = -4.6 ± 0.3 kcal/mol, barrier 58.8 ± 0.3 kcal/mol
3. C=C[C@@](C)(O)[C@H](C)O; ΔE = -6.2 ± 0.3 kcal/mol, barrier 63.0 ± 0.3 kcal/mol
4. C/C=C(/C)O.CC=O; ΔE = +4.5 ± 0.3 kcal/mol, barrier 68.6 ± 0.3 kcal/mol  (loss of acetaldehyde)

* * *

Reactions of COC#CC#C[C@H](S)[C@@H](C)N
1. C=CN.COC#CC=C=CS; ΔE = +26.9 ± 0.8 kcal/mol, barrier 56.7 ± 0.8 kcal/mol
2. COC#C/C=C1/S[C@@H]1[C@@H](C)N; ΔE = -8.7 ± 0.8 kcal/mol, barrier 63.5 ± 0.8 kcal/mol
3. COC#C/C=C1/N[C@H](C)[C@H]1S; ΔE = -7.2 ± 0.8 kcal/mol, barrier 70.4 ± 0.8 kcal/mol
4. CCN.COC#CC#CC=S; ΔE = +23.6 ± 0.8 kcal/mol, barrier 74.0 ± 0.8 kcal/mol
5. COC#CC1=C[C@H](S)[C@@H](C)N1; ΔE = -26.5 ± 0.8 kcal/mol, barrier 91.0 ± 0.8 kcal/mol
6. COC1=C=C=C[C@H](S)[C@H](N)C1; ΔE = -8.9 ± 0.8 kcal/mol, barrier 102.0 ± 0.8 kcal/mol

* * *

Reactions of NC1=C(O)C1Cl.SC1=CNO1
1. N[C@@]1([C@]2(S)C=NO2)[C@@H](O)[C@H]1Cl; ΔE = -52.8 ± 0.8 kcal/mol, barrier 19.0 ± 0.8 kcal/mol  (addition)
2. [NH2+]=C=C(O)CCl.[S-]C1=CNO1; ΔE = +4.0 ± 0.8 kcal/mol, barrier 25.9 ± 0.8 kcal/mol

* * *

Reactions of SCC1(CBr)CC1
1. Br.SC[C@@]12C[C@@H]1C2; ΔE = +40.5 ± 0.6 kcal/mol, barrier 56.2 ± 0.5 kcal/mol  (loss of hydrogen bromide)
2. CC/C(=C\S)CBr; ΔE = -6.7 ± 0.5 kcal/mol, barrier 64.4 ± 0.5 kcal/mol
3. SC1(CBr)CCC1; ΔE = -1.6 ± 0.5 kcal/mol, barrier 74.7 ± 2.1 kcal/mol
4. CC/C(=C/Br)CS; ΔE = -4.6 ± 0.5 kcal/mol, barrier 75.5 ± 2.1 kcal/mol
5. BrCC1CC1.C=S; ΔE = +30.1 ± 0.5 kcal/mol, barrier 83.5 ± 0.5 kcal/mol

* * *

Reactions of C=CC1=C(F)C(C)=C(Cl)C1
1. C=CC1=CC(Cl)C(C)=C1F; ΔE = +4.8 ± 0.7 kcal/mol, barrier 38.5 ± 0.7 kcal/mol  ([1,5] hydrogen shift)
2. C=CC1C=C(Cl)C(C)=C1F; ΔE = +8.4 ± 0.7 kcal/mol, barrier 38.7 ± 0.7 kcal/mol  ([1,5] hydrogen shift)
3. C/C=C1\C=C(Cl)C(C)=C1F; ΔE = -0.1 ± 0.7 kcal/mol, barrier 74.8 ± 0.7 kcal/mol  ([1,7] hydrogen shift)